Computed reactions, easiest found (electronic energies, gas phase; relative to separate molecules; products apart, ions in contact; closed-shell steps only)

Start: O=C(Br)[C@@H]1N2C[C@]12P
→ O=C(Br)C1NCC1=P: ΔE -19.7 ± 0.6 kcal/mol   barrier 47.8 ± 0.6 kcal/mol

* * *

Start: CC(F)C1CC1.NC1=CSCO1
→ N[C@@]1(C[C@@H](F)C2CC2)CSCO1: ΔE -22.5 ± 0.8 kcal/mol   barrier 71.1 ± 0.8 kcal/mol

* * *

Start: CNN/C=N\O.OC1=C=NN=C1
→ CNN/C=N\OC1NN=C=C1O: ΔE -21.0 ± 2.2 kcal/mol   barrier 49.7 ± 2.2 kcal/mol

* * *

Start: N#CCC(/C=C/[O-])[N+](=O)[O-]
→ N#CC/C=C/C=O.O=N[O-]: ΔE -4.6 ± 0.7 kcal/mol   barrier 3.6 ± 0.7 kcal/mol
→ N#CC/C=C\C=O.O=N[O-]: ΔE -1.4 ± 0.8 kcal/mol   barrier 5.4 ± 0.7 kcal/mol
→ N#CCC1C=C([O-])ON1O: ΔE -5.0 ± 0.7 kcal/mol   barrier 42.2 ± 2.1 kcal/mol
→ N#CCC(C#C[O-])N(O)O: ΔE 14.6 ± 0.7 kcal/mol   barrier 70.8 ± 2.1 kcal/mol

* * *

Start: C[C@@H]1C(=N)[C@]1(S)Cl
→ C/C=C(/N)C(=S)Cl: ΔE -23.8 ± 0.5 kcal/mol   barrier 26.0 ± 0.5 kcal/mol
→ CCC(=N)C(=S)Cl: ΔE -27.1 ± 0.5 kcal/mol   barrier 34.0 ± 2.1 kcal/mol
→ C/C=C(/S)C(=N)Cl: ΔE -25.1 ± 0.5 kcal/mol   barrier 37.4 ± 0.6 kcal/mol
→ CC1C(=N)C1=S.Cl: ΔE 21.6 ± 0.5 kcal/mol   barrier 54.1 ± 0.5 kcal/mol
→ CCC(S)(Cl)C#N: ΔE -34.0 ± 0.5 kcal/mol   barrier 79.0 ± 0.5 kcal/mol

* * *

Start: CC#CNSC.C[Si]1(O)CC1=O
→ C=C(O)[Si](C)(O)C(C)=C=NSC: ΔE -67.6 ± 0.9 kcal/mol   barrier -7.1 ± 0.9 kcal/mol
→ CC#CN(SC)[Si](C)(O)CC=O: ΔE -77.5 ± 0.9 kcal/mol   barrier 10.7 ± 0.9 kcal/mol
→ C=C=C(NSC)O[C@@H]1C[Si@@]1(C)O: ΔE -18.0 ± 0.8 kcal/mol   barrier 32.8 ± 0.8 kcal/mol

* * *

Start: C[C@@]12CO[C@@H]1[C@@H]2O
→ CC1=C(O)COC1: ΔE -33.6 ± 0.3 kcal/mol   barrier 52.3 ± 2.0 kcal/mol

* * *

Start: O=C1CC(F)C=NO1
→ F.O=c1cccno1: ΔE 1.9 ± 0.6 kcal/mol   barrier 56.1 ± 0.6 kcal/mol
→ O=N/C=C\CC(=O)F: ΔE 17.5 ± 0.6 kcal/mol   barrier 62.4 ± 0.6 kcal/mol
→ OC1=CC(F)C=NO1: ΔE 12.6 ± 0.6 kcal/mol   barrier 68.0 ± 0.6 kcal/mol
→ [NH+]#CC(F)CC(=O)[O-]: ΔE 28.6 ± 0.6 kcal/mol   barrier 69.7 ± 0.6 kcal/mol
→ O=C=CC(F)/C=N\O: ΔE 23.6 ± 0.6 kcal/mol   barrier 72.8 ± 0.6 kcal/mol
→ N=C1OC(=O)CC1F: ΔE -39.1 ± 0.6 kcal/mol   barrier 75.6 ± 0.6 kcal/mol
→ C=C=O.O=N/C=C/F: ΔE 59.8 ± 0.6 kcal/mol   barrier 77.8 ± 0.6 kcal/mol
→ O=CC/C(F)=C\N=O: ΔE 35.6 ± 0.6 kcal/mol   barrier 79.8 ± 0.6 kcal/mol

* * *

Start: C=C(S)[N-]/[NH+]=C1/[C@@]23N[C@@]12O3
→ C=C(S)/N=N/[C@@H]1[C@@]23N[C@@]12O3: ΔE -29.4 ± 0.7 kcal/mol   barrier 43.3 ± 0.7 kcal/mol

* * *

Start: CCC1(N)N=N1.SC1=NS1
→ CCC1(NC2(S)NS2)N=N1: ΔE -17.9 ± 0.7 kcal/mol   barrier 34.5 ± 0.7 kcal/mol

* * *

Start: CN(O)CC1=CN1
→ CN([O-])CC1=[NH+]C1: ΔE -6.9 ± 2.1 kcal/mol   barrier 23.2 ± 0.6 kcal/mol
→ CN(O)CC1=NC1: ΔE -34.0 ± 0.5 kcal/mol   barrier 33.7 ± 0.5 kcal/mol
→ CN1CC2(CN2)O1: ΔE -31.6 ± 0.5 kcal/mol   barrier 54.5 ± 0.5 kcal/mol
→ C/N=C/C1=CN1.O: ΔE -26.2 ± 0.5 kcal/mol   barrier 57.4 ± 0.5 kcal/mol
→ C/N=C\C1=CN1.O: ΔE -24.4 ± 0.5 kcal/mol   barrier 59.1 ± 0.5 kcal/mol

* * *

Start: C=C=CC1=CCO1
→ C=C=CC(=O)C=C: ΔE -27.6 ± 0.3 kcal/mol   barrier 27.6 ± 0.3 kcal/mol
→ C#C/C=C1\CCO1: ΔE -7.0 ± 0.3 kcal/mol   barrier 46.9 ± 0.4 kcal/mol
→ C=C1C=C2OCC12: ΔE 25.0 ± 0.3 kcal/mol   barrier 48.6 ± 0.3 kcal/mol
→ C#CC=C=CCO: ΔE 3.5 ± 0.3 kcal/mol   barrier 74.5 ± 0.3 kcal/mol
→ C#CC=C=C.C=O: ΔE 23.0 ± 0.3 kcal/mol   barrier 77.9 ± 0.4 kcal/mol
→ C=C/C=C1\C=CO1: ΔE -11.3 ± 0.3 kcal/mol   barrier 81.9 ± 0.4 kcal/mol